Calculated barriers (electronic energies, gas phase; relative to separate molecules; closed-shell steps only; ±0.6 kcal/mol)

**CC(=O)C/C=C/N[N+](=O)[O-]**
- CC(=O)C/C=C/N=[N+](\[O-])O: Ea = 36.4 kcal/mol  ([1,3] hydrogen shift)
- CC(=O)CC(C=N)ON=O: Ea = 37.1 kcal/mol  ([2,3] sigmatropic shift)
- CC(=O)CC=C=N.O=NO: Ea = 63.5 kcal/mol
- CC(=O)C/C=C/O[N+](=N)[O-]: Ea = 66.7 kcal/mol  ([1,3] shift of a group)
- CC(=O)/C=C\C=N.O=NO: Ea = 67.4 kcal/mol
- C#CCC(C)=O.N=[N+]([O-])O: Ea = 71.4 kcal/mol

**CNC(=S)C(=O)O**
- C/N=C(/S)C(=O)O: Ea = 42.0 kcal/mol  ([1,3] hydrogen shift)
- C/N=C1\SC1(O)O: Ea = 43.5 kcal/mol
- CN1C(=S)C1(O)O: Ea = 55.0 kcal/mol
- CSC(=N)C(=O)O: Ea = 69.6 kcal/mol  ([1,3] shift of a group)
- C/N=C(\S)C(=O)O: Ea = 75.1 kcal/mol

**C=CC(=C)OC.CC(=O)C#N**
- COC1=CCOC(C)(C#N)C1: Ea = 21.2 kcal/mol  ([4+2] cycloaddition)
- COC1=CCC(C)(C#N)OC1: Ea = 27.9 kcal/mol  ([4+2] cycloaddition)
- C=C=C(CC(C)(O)C#N)OC: Ea = 35.4 kcal/mol  (addition)
- C=CC(C#N)(CC(C)=O)OC: Ea = 41.0 kcal/mol
- [C-]#[N+]C/C=C(\CC(C)=O)OC: Ea = 41.6 kcal/mol
- C=C(OC)C(C#N)CC(C)=O: Ea = 53.7 kcal/mol
- C=C(OC)C1COC(C)=C=N1: Ea = 58.1 kcal/mol  ([4+2] cycloaddition)

**C=CC=C.O=CCCF**
- FCCC1CC=CCO1: Ea = 26.0 kcal/mol  ([4+2] cycloaddition)
- C/C=C\CC(=O)CCF: Ea = 37.1 kcal/mol  (addition)
- C=CC(C)O/C=C/CF: Ea = 39.4 kcal/mol  (addition)
- C=C=CCC(O)CCF: Ea = 42.1 kcal/mol  (addition)
- C=CC(=C)C(O)CCF: Ea = 77.0 kcal/mol  (addition)

**C/C=C\[N+](=O)[O-]**
- C=C/C=[N+](/[O-])O: Ea = 38.9 kcal/mol  ([1,5] hydrogen shift)
- CC1C=[N+]([O-])O1: Ea = 51.2 kcal/mol  (ring closure (ring of 4))
- C/C=C\ON=O: Ea = 57.6 kcal/mol  ([1,2] shift of a group)
- CC=C=[N+]([O-])O: Ea = 64.2 kcal/mol  ([1,3] hydrogen shift)

**CC(=O)c1ccncc1**
- C=C(O)c1ccncc1: Ea = 68.0 kcal/mol  ([1,3] hydrogen shift)
- C=C=O.c1ccncc1: Ea = 87.9 kcal/mol  (loss of ketene)
- C/C([O-])=C1\C=C[N+]#CC1: Ea = 100.6 kcal/mol  ([1,2] hydrogen shift)
- C/C([O-])=C1/C=C[N+]#CC1: Ea = 101.7 kcal/mol  ([1,2] hydrogen shift)

**CSCC=O.NO**
- CSCC(O)NO: Ea = 31.4 kcal/mol  (addition)
- CSC.O=C[NH2+][O-]: Ea = 54.8 kcal/mol
- CSC.O=CNO: Ea = 63.3 kcal/mol
- CSC.NOC=O: Ea = 68.6 kcal/mol

**CC(=O)N(C)C.c1cc[nH]c1**
- CC(=O)n1cccc1.CNC: Ea = 42.9 kcal/mol